Calculated reactions, lowest barriers found (gas phase, electronic energies; relative to separate molecules; products apart, ions in contact; closed-shell steps only; from a machine-learned potential)

Reactant: COCC1C=CC=[O+]1
Product: C[OH+]Cc1ccco1
Barrier: 33.6 ± 0.3 kcal/mol
Reaction energy: 3.1 ± 0.3 kcal/mol

Reactant: COCC1C=CC=[O+]1
Product: C/[O+]=C/C1CC=CO1
Barrier: 40.0 ± 0.4 kcal/mol
Reaction energy: 15.4 ± 0.3 kcal/mol

Reactant: COCC1C=CC=[O+]1
Product: C/[O+]=C\C1CC=CO1
Barrier: 46.9 ± 0.3 kcal/mol
Reaction energy: 17.0 ± 0.3 kcal/mol

Reactant: COCC1C=CC=[O+]1
Product: C=O.C[o+]1cccc1
Barrier: 73.5 ± 0.3 kcal/mol
Reaction energy: 32.6 ± 0.3 kcal/mol

Reactant: COCC1C=CC=[O+]1
Product: C[O+]=C=C/C=C\C=O.[H][H]
Barrier: 80.7 ± 0.4 kcal/mol
Reaction energy: 67.2 ± 0.4 kcal/mol

Reactant: C=C(O)N=C=N
Product: N=C1CC(O)=N1
Barrier: 31.0 ± 0.4 kcal/mol
Reaction energy: -1.3 ± 0.4 kcal/mol

Reactant: C=C(O)N=C=N
Product: C=C=O.N#CN
Barrier: 41.8 ± 0.4 kcal/mol
Reaction energy: 9.2 ± 0.4 kcal/mol

Reactant: C=C(O)N=C=N
Product: C/C(O)=N\C#N
Barrier: 42.4 ± 0.4 kcal/mol
Reaction energy: -21.2 ± 0.4 kcal/mol

Reactant: C=C(O)N=C=N
Product: C=C=NC#N.O
Barrier: 50.1 ± 0.4 kcal/mol
Reaction energy: 23.4 ± 0.5 kcal/mol

Reactant: C=C(O)N=C=N
Product: C=C=O.N=C=N
Barrier: 52.4 ± 0.5 kcal/mol
Reaction energy: 12.7 ± 0.4 kcal/mol

Reactant: C=C(O)N=C=N
Product: CC(=O)N=C=N
Barrier: 55.8 ± 0.4 kcal/mol
Reaction energy: -17.3 ± 0.4 kcal/mol

Reactant: C=C(O)N=C=N
Product: C#CO.N#CN
Barrier: 67.9 ± 0.4 kcal/mol
Reaction energy: 42.8 ± 0.4 kcal/mol

Reactant: CC(=N)N(C)/N=C(\S)C(C)N
Product: C=NC(C)=N.CC(N)C(=N)S
Barrier: 71.6 ± 0.8 kcal/mol
Reaction energy: 5.3 ± 0.8 kcal/mol

Reactant: CC(=N)N(C)/N=C(\S)C(C)N
Product: C=C([NH-])[NH+](C)/N=C(\S)C(C)N
Barrier: 75.1 ± 0.8 kcal/mol
Reaction energy: 52.1 ± 0.8 kcal/mol

Reactant: CC(=N)N(C)/N=C(\S)C(C)N
Product: C.CC(N)/C(S)=N/N(C)C#N
Barrier: 109.6 ± 0.8 kcal/mol
Reaction energy: 17.8 ± 0.8 kcal/mol

Reactant: CC1(F)C=CBO1
Product: CC1=[O+][BH-](F)C=C1
Barrier: 40.4 ± 0.5 kcal/mol
Reaction energy: -11.7 ± 0.5 kcal/mol

Reactant: CC1(F)C=CBO1
Product: CC1=[O+][BH-]=CC1F
Barrier: 56.0 ± 0.6 kcal/mol
Reaction energy: 49.6 ± 0.5 kcal/mol

Reactant: CC1(F)C=CBO1
Product: C=C1C=CBO1.F
Barrier: 61.6 ± 0.5 kcal/mol
Reaction energy: 14.6 ± 0.5 kcal/mol

Reactant: CC1(F)C=CBO1
Product: C=C(F)/C=C\BO
Barrier: 75.1 ± 0.5 kcal/mol
Reaction energy: 15.4 ± 0.5 kcal/mol

Reactant: C/C=C(/O)CF.N#C[C@]12O[C@H]1S2
Product: C=C[C@](O)(CF)C(=N)[C@]12O[C@H]1S2
Barrier: 33.1 ± 0.9 kcal/mol
Reaction energy: -11.2 ± 0.8 kcal/mol

Reactant: C/C=C(/O)CF.N#C[C@]12O[C@H]1S2
Product: C[C@H](/N=C/[C@]12O[C@H]1S2)C(=O)CF
Barrier: 37.4 ± 0.9 kcal/mol
Reaction energy: -14.1 ± 0.8 kcal/mol

Reactant: C=C(N)COP.CC1NC=C1F
Product: C[C@H]1N=C[C@]1(F)[C@@](C)(N)COP
Barrier: 32.0 ± 0.8 kcal/mol
Reaction energy: -35.8 ± 0.8 kcal/mol

Reactant: C=C(N)COP.CC1NC=C1F
Product: C[C@H]1N[C@H](CC(=N)COP)[C@H]1F
Barrier: 33.8 ± 0.9 kcal/mol
Reaction energy: -33.9 ± 0.8 kcal/mol

Reactant: C=C(N)COP.CC1NC=C1F
Product: C[C@H]1N[C@@H](CC(=N)COP)[C@@H]1F
Barrier: 39.1 ± 0.8 kcal/mol
Reaction energy: -34.1 ± 0.8 kcal/mol

Reactant: C/C=N\C1NO1.CP1CC=CN1
Product: C[C@H](N[C@@H]1NO1)[C@@H]1C=CP(C)N1
Barrier: 32.6 ± 0.8 kcal/mol
Reaction energy: -20.4 ± 0.8 kcal/mol

Reactant: CNOC(O)NC
Product: CN.CNOC=O
Barrier: 37.3 ± 0.5 kcal/mol
Reaction energy: 4.0 ± 0.5 kcal/mol

Reactant: CNOC(O)NC
Product: C/N=C\ONC.O
Barrier: 48.3 ± 0.5 kcal/mol
Reaction energy: 16.7 ± 0.5 kcal/mol

Reactant: CNOC(O)NC
Product: C=N.CNC(O)O
Barrier: 60.0 ± 0.5 kcal/mol
Reaction energy: -18.4 ± 0.5 kcal/mol

Reactant: COCC(C)CF
Product: C=C(C)COC.F
Barrier: 63.4 ± 0.5 kcal/mol
Reaction energy: 12.1 ± 0.5 kcal/mol

Reactant: COCC(C)CF
Product: C=O.CC(C)CF
Barrier: 90.0 ± 2.1 kcal/mol
Reaction energy: 8.9 ± 0.5 kcal/mol

Reactant: COCC(C)CF
Product: COCCC(C)F
Barrier: 91.7 ± 0.5 kcal/mol
Reaction energy: -3.3 ± 0.5 kcal/mol

Reactant: COCC(C)CF
Product: CCC(CF)OC
Barrier: 107.9 ± 0.5 kcal/mol
Reaction energy: 0.4 ± 0.5 kcal/mol

Reactant: CC[C@H]1CNC[C@]1(F)NC
Product: CCC1CNC/C1=N/C.F
Barrier: 38.0 ± 0.7 kcal/mol
Reaction energy: 14.0 ± 0.7 kcal/mol

Reactant: CC[C@H]1CNC[C@]1(F)NC
Product: CCC1=C(F)CNC1.CN
Barrier: 77.5 ± 0.7 kcal/mol
Reaction energy: 28.1 ± 0.7 kcal/mol

Reactant: CC[C@H]1CNC[C@]1(F)NC
Product: CCCCNC/C(F)=N/C
Barrier: 97.6 ± 0.7 kcal/mol
Reaction energy: 10.7 ± 0.7 kcal/mol

Reactant: C=C(C)NCC(C)C(C)=O
Product: C=C(C)C(C)=O.CC(C)=N
Barrier: 52.1 ± 0.7 kcal/mol
Reaction energy: 13.0 ± 0.7 kcal/mol

Reactant: C=C(C)NCC(C)C(C)=O
Product: CC1=C(C)OCC(C)NC1
Barrier: 63.3 ± 0.7 kcal/mol
Reaction energy: 10.7 ± 0.7 kcal/mol

Reactant: C=C(C)NCC(C)C(C)=O
Product: C=C(C)NCC(C)C(=C)O
Barrier: 71.6 ± 0.7 kcal/mol
Reaction energy: 12.6 ± 0.7 kcal/mol

Reactant: C=C(C)NCC(C)C(C)=O
Product: C=C([CH2-])[NH2+]CC(C)C(C)=O
Barrier: 75.6 ± 0.7 kcal/mol
Reaction energy: 55.2 ± 0.7 kcal/mol

Reactant: C=C(C)NCC(C)C(C)=O
Product: C=C(C)NCCC.C=C=O
Barrier: 94.5 ± 0.7 kcal/mol
Reaction energy: 30.4 ± 0.7 kcal/mol

Reactant: CC1C(=O)SC1=O
Product: CC=C=O.O=C=S
Barrier: 37.0 ± 0.5 kcal/mol
Reaction energy: 11.9 ± 0.5 kcal/mol

Reactant: CC1C(=O)SC1=O
Product: CC1OC1=S.[C-]#[O+]
Barrier: 62.8 ± 0.5 kcal/mol
Reaction energy: 42.2 ± 0.5 kcal/mol

Reactant: CC1C(=O)SC1=O
Product: CC(=C=O)C(=O)S
Barrier: 65.5 ± 0.6 kcal/mol
Reaction energy: 13.2 ± 0.5 kcal/mol

Reactant: CC1C(=O)SC1=O
Product: CC1=C(O)SC1=O
Barrier: 83.2 ± 0.5 kcal/mol
Reaction energy: 19.2 ± 0.5 kcal/mol